Lowest calculated barriers found (gas phase, electronic energies; products apart; ±0.7 kcal/mol)

# C=C[C@](O)(C(=S)Cl)[C@H](C)O
1. C=C/C(O)=C(/S)Cl.CC=O; activation energy 22.7 kcal/mol; energy change 15.4 kcal/mol
2. C/C=C(\O)C(=S)Cl.CC=O; activation energy 36.5 kcal/mol; energy change 8.2 kcal/mol
3. C=C[C@@]1(O)[C@H](C)O[C@@]1(S)Cl; activation energy 41.3 kcal/mol; energy change 7.4 kcal/mol
4. C=C[C@]1(O)C(=S)O[C@H]1C.Cl; activation energy 43.1 kcal/mol; energy change 10.8 kcal/mol
5. C#C.CC(O)/C(O)=C(\S)Cl; activation energy 64.4 kcal/mol; energy change 40.5 kcal/mol

# CCC1CCC(=N)OC1=O
1. CCC(CCC#N)C(=O)O; activation energy 51.2 kcal/mol; energy change -5.5 kcal/mol
2. CCC1CCC(=O)NC1=O; activation energy 53.2 kcal/mol; energy change -21.4 kcal/mol
3. CCC(CC=C=N)C(=O)O; activation energy 63.7 kcal/mol; energy change 21.9 kcal/mol
4. CCC(=C=O)CCC(N)=O; activation energy 66.3 kcal/mol; energy change 13.2 kcal/mol
5. CCC(=C=O)CCC(=N)O; activation energy 66.8 kcal/mol; energy change 25.1 kcal/mol
6. CCC1CC=C(N)OC1=O; activation energy 68.9 kcal/mol; energy change 5.9 kcal/mol
7. CCC1=C(O)OC(=N)CC1; activation energy 74.8 kcal/mol; energy change 17.6 kcal/mol